Computed barriers for different R in [R]c1ccccc1 with hydrogen bromide (addition) (gas phase, electronic energies; relative to separate molecules; lowest routes found; from a machine-learned potential, ±0.8 kcal/mol)

R = oxiranyl: Br.c1ccc(C2CO2)cc1 → Br[C@@]1([C@@H]2CO2)C=CC=CC1

R,barrier / kcal/mol,reaction energy / kcal/mol
silyl,39.7,13.8
carboxymethyl,40.1,13.0
chloro,45.7,15.9
oxiranyl,40.5,13.6
dihydroxyboryl,37.7,12.3
ethynyl,45.2,18.2